Isomers by computed energy, kcal/mol (gas phase, no zero-point energy; best shapes found; machine-learned potential, ±0.6 kcal/mol)

C=NC(C)C(=N)C(C)=O < C=C1OCNC(C)C1=N < C=NC(C)C(=N)C(=C)O ≈ C=C(OC=N)/C(N)=C\C
0, 4, 10, 10

---

C=C1C(=S)C[C@@]2(Br)C[C@@H]1[C@H]2C < C=C(S)C(=C)/C=C/C(Br)=C\C < C=C(S)C(=C)[C@@H]1C=C(Br)[C@@H]1C
0, 18, 29

---

C=C(CC)C(C=C=N)NC < C=C(CC)C(C#CN)NC < C=C(CC)/C(=C\[C]N)NC ≈ CC[C@@]1(C)C(=C=N)[C@@H]1NC
0, 12, 13, 13

---

CC(=O)C(C)=C=O < COC1=C(C)C1=O < CC1=C(O)C12CO2 ≈ C=C1C(O)=C1OC
0, 46, 76, 76

---

C=C(C#N)/C(=C/C)CN < CC1CC(C#N)=C1CN < C/C=C1\CNC1(C)C#N < C=C(C#N)[C-]1C[NH2+]C1C
0, 5, 10, 59

---

C=C=N/C(BC)=C(\C)O < C=C/N=C(/BC)C(=C)O < C=C1N=C(BC)C1(C)O < C#C/N=C1\[BH-](C)[OH+]C1C < C=[BH-]/C([N+]#CC)=C(/C)O
0, 7, 10, 24, 30